Calculated relative energies of isomers, kcal/mol (electronic energies, gas phase; best shapes found; ±0.6 kcal/mol)

| isomer | energy |
|---|---|
| C[C@@H]1NCNC(=O)[C@H]1C | 0.0 |
| C[C@@H]1NCOC(=N)[C@H]1C | 15.6 |
| C[C@H](C=O)[C@H](C)NC=N | 19.3 |
| CC1=C(O)NCNC1C | 21.3 |
| C=N[C@@H](C)[C@H](C)C(=N)O | 22.6 |
| C[C@@H]1[NH2+]CN=C([O-])[C@H]1C | 42.0 |
| C[C@H]1[C@H](C)[C@]2(O)NCN12 | 48.6 |
| CC1=C([O-])NC[NH2+]C1C | 53.5 |

---

| isomer | energy |
|---|---|
| N/C=C(\Cl)C(S)C=O | 0.0 |
| NC/C(Cl)=C(/S)C=O | 1.6 |
| O[C@@H]1NC[C@@]2(Cl)S[C@@H]12 | 3.3 |
| NC[C@@]1(Cl)S[C@H]1C=O | 4.0 |
| NCC(S)(Cl)C=C=O | 4.7 |
| NCC(=S)C(Cl)C=O | 6.3 |
| NCC1(Cl)S/C1=C/O | 15.4 |
| NC/C(Cl)=[S+]/C=C\[O-] | 34.1 |

---

| isomer | energy |
|---|---|
| OC1=NSCCN1 | 0.0 |
| NC(=O)N1CCS1 | 8.4 |
| N=C(O)N1CCS1 | 24.0 |

---

| isomer | energy |
|---|---|
| N#C/C(=C/Br)C(=O)F | 0.0 |
| N#CC(=C=O)C(F)Br | 15.3 |
| N#CC1=C(F)OC1Br | 33.1 |
| N=C1C(Br)=C1C(=O)F | 46.2 |

---

| isomer | energy |
|---|---|
| CC/C(C)=C/CN(C)C=O | 0.0 |
| C=CC(C)(CC)N(C)C=O | 4.7 |
| CC/C(C)=C/CO/C=N/C | 17.5 |

---

| isomer | energy |
|---|---|
| C=C(C(=N)Cl)C(C)N | 0.0 |
| CC(N)C1=C(Cl)NC1 | 21.9 |
| C[C@@H](N)[C@@]12CN1[C@H]2Cl | 35.1 |

---

| isomer | energy |
|---|---|
| CCC1(C)C=NC(=O)S1 | 0.0 |
| C[C@@]12CC[C@@H]1NC(=O)S2 | 0.2 |
| CC12CCN(C1)C(=O)S2 | 3.8 |
| CC1(S)C=NC(=O)CC1 | 9.5 |
| CCC(N=C=O)C(C)=S | 10.2 |
| C=C(/C=N\C(=O)S)CC | 22.5 |
| C/C=C(C)/C=N\C(O)=S | 24.9 |
| C=C(/C=N\C(O)=S)CC | 28.0 |
| CC/C(C)=C\N1SC1=O | 45.2 |
| CC/C(C)=C/N1SC1=O | 45.2 |

---

| isomer | energy |
|---|---|
| CC1C=C(N)B1N | 0.0 |
| CC1CC(=N)B1N | 3.7 |
| CC/C=C(/N)B=N | 5.0 |
| CC(B=N)/C=C/N | 7.0 |
| C[C@@H]1B(N)[C@H]1C=N | 12.9 |
| C[C@@H]1B(N)[C@@H]1C=N | 14.9 |
| C/C=C/C(N)=B\N | 30.1 |

---

| isomer | energy |
|---|---|
| C=N[Si@](C)(N)[C@@H](C)C#N | 0.0 |
| C[Si@@]1(C#N)NCC[C@@H]1N | 4.8 |
| C[C@@H]1NCN[Si@@]1(C)C#N | 9.2 |
| C=N[Si@@](C)(C#N)[C@H](C)N | 20.7 |

---

| isomer | energy |
|---|---|
| CCCC(CO)C(=S)C(C)=O | 0.0 |
| CCC/C(CO)=C(/S)C(C)=O | 1.6 |
| C=C(O)C(=S)C(CO)CCC | 9.8 |